Loss of ethane, calculated barrier and reaction energy (gas phase, electronic energies; products apart; closed-shell steps only)

(barrier, reaction energy; kcal/mol)
CCN(O)/C(C)=N\C(C)C → CC.CC(C)=N/C(C)=N/O: 65 ± 1, 3 ± 1
CCSBCCl → CC.[S+]#[B-]CCl: 67 ± 2, 4 ± 1
C=C(P)[Si](N)(F)CC → C=C(P)[Si](=N)F.CC: 81 ± 1, 53 ± 1
CC/C=C/C(O)(O)CC → CC.CC/C=C/C(=O)O: 84 ± 1, -4 ± 1
CCC(O)CCSC → CC.CSCCC=O: 90 ± 1, 14 ± 1
CCB(C)C(O)CC → CC.CCB(C)C=O: 92 ± 1, 17 ± 1
CCC(CC)CN → C/C=C/CN.CC: 94 ± 2, 21 ± 1
CCCNC(=N)C(C)=O → C=NC(=N)C(C)=O.CC: 109 ± 1, 31 ± 1
C=NC(CC)(CC)CC → C=N/C(=C/C)CC.CC: 111 ± 1, 18 ± 1